[1,5] hydrogen shift, calculated (electronic energies, gas phase; closed-shell steps only)

reaction energy, barrier in kcal/mol
- C=C=NC(C)NO → C=C[N-]C(C)[NH+]=O: 23.8 ± 2.1, 35.7 ± 0.5
- C/N=C(/NO)C(C)=S → C=N/C(NO)=C(/C)S: 6.4 ± 0.6, 36.3 ± 0.6
- C#CN(N=S)/C(O)=C(\C)C=C → C=C=[N+](N=S)/C([O-])=C(\C)C=C: 21.1 ± 2.2, 45.8 ± 0.9
- O=Cc1cnco1 → O=C=C1C=NCO1: 30.6 ± 0.5, 83.9 ± 0.6
- O=CC1=C(C=C=S)CC1 → O=CC1=CC/C1=C\C=S: 0.7 ± 0.6, 85.1 ± 0.6